Lowest calculated barriers found (gas phase, no zero-point energy; products apart; from a machine-learned potential, ±3 kJ/mol)

Reactant: CC1(C#CCl)CSC1=O
Product: C=C(C)C#CCl.O=C=S
Barrier: 207 kJ/mol
Reaction energy: -8 kJ/mol

Reactant: CC1(C#CCl)CSC1=O
Product: C=S.CC(=C=O)C#CCl
Barrier: 260 kJ/mol
Reaction energy: 188 kJ/mol

Reactant: CC1(C#CCl)CSC1=O
Product: CC1=C=C(Cl)C(=O)SC1
Barrier: 267 kJ/mol
Reaction energy: 8 kJ/mol

Reactant: CC1(C#CCl)CSC1=O
Product: CC(C#CCl)(C=O)C=S
Barrier: 330 kJ/mol
Reaction energy: 86 kJ/mol

Reactant: CC1(Br)CCCP1
Product: Br.CC1=PCCC1
Barrier: 161 kJ/mol
Reaction energy: 64 kJ/mol

Reactant: CC1(Br)CCCP1
Product: Br.C=C1CCCP1
Barrier: 166 kJ/mol
Reaction energy: 86 kJ/mol

Reactant: CC1(Br)CCCP1
Product: Br.CC1=CCCP1
Barrier: 168 kJ/mol
Reaction energy: 73 kJ/mol

Reactant: CC1(Br)CCCP1
Product: CC1(PBr)CCC1
Barrier: 242 kJ/mol
Reaction energy: 23 kJ/mol

Reactant: CS/C(O)=C/C(C)=N/C#N
Product: CSC(=O)/C=C(/C)NC#N
Barrier: 4 kJ/mol
Reaction energy: -34 kJ/mol